Computed reactions and their energies (gas phase, no zero-point energy; products apart; ±0.8 kcal/mol)

C[C@H](O)[C@]1(/C(=[N:1]\C)[OH:2])NO1>>C[C@H](O)[C@]1(C([NH:1]C)=[O:2])NO1
broken O2–H3; formed N1–H3
reaction energy -17.9 kcal/mol

C/N=C(/O)[C@@:1]1([C@H](C)O)N[O:2]1>>C/N=C(O)\[C:1](=[NH+]/[O-:2])C(C)O
broken C1–O2
reaction energy -7.8 kcal/mol

C/[N:1]=C(/O)[C@@:2]1([C@H:3](C)[OH:4])NO1>>C[CH:3]=[O:4].C[NH:1]/C(O)=[C:2]1\NO1
broken C2–C3, O4–H5; formed N1–H5
reaction energy 44.8 kcal/mol

C[C@@H]([C@]1(/[C:2](O)=[N:1]\C)NO1)[OH:3]>>C[C@H]1[C@@]2(NO2)[C@@:2](O)([NH:1]C)[O:3]1
broken O3–H4; formed N1–H4, C2–O3
reaction energy 12.2 kcal/mol


C=C=C1C=CC[O:1][C:2]1(NC)[OH:3]>>C=C=C(/C=C\C[OH:1])[C:2](NC)=[O:3]
broken O1–C2, O3–H4; formed O1–H4
reaction energy -7.5 kcal/mol

C=C=C1C=CC[O:1][C:2]1(O)[NH:3]C>>C=C=C(/C=C\C[OH:1])/[C:2](O)=[N:3]/C
broken O1–C2, N3–H4; formed O1–H4
reaction energy 12.6 kcal/mol

C=C=C1C=CCO[C:1]1([OH:2])[NH:3]C>>C=C=C1C=CCO/[C:1]1=[N:3]/C.[OH2:2]
broken C1–O2, N3–H4; formed O2–H4
reaction energy 17.4 kcal/mol

C=C=[C:1]1C=CCO[C:2]1(NC)[OH:3]>>C=C=[CH:1]/C=C\CO[C:2](NC)=[O:3]
broken C1–C2, O3–H4; formed C1–H4
reaction energy -12.4 kcal/mol

C=C=C1[CH:1]=[CH:2][CH2:3][O:4][C:5]1(NC)[OH:6]>>C=C=C([CH2:1][CH2:2][CH:3]=[O:4])[C:5](NC)=[O:6]
broken C3–H7, O4–C5, O6–H8; formed C1–H8, C2–H7
reaction energy -19.0 kcal/mol

C=C=C1C(NC)([OH:3])OC[CH:2]=[CH:1]1>>C=C=C1[C@]2(NC)OC[C@H:2]([CH2:1]1)[O:3]2
broken O3–H4; formed C1–H4, C2–O3
reaction energy 2.2 kcal/mol